Computed reactions and their energies (gas phase, no zero-point energy; relative to separate molecules; machine-learned potential, ±0.6 kcal/mol)

Reactant: Cl.OCC1=CC1
Product: OCC1(Cl)CC1
Reaction energy: -44 kcal/mol

Reactant: Cl.OCC1=CC1
Product: OC[C@@H]1C[C@H]1Cl
Reaction energy: -42 kcal/mol

Reactant: Cl.NC1=CC1
Product: NC1(Cl)CC1
Reaction energy: -41 kcal/mol

Reactant: Cl.NC1=CC1
Product: N[C@@H]1C[C@H]1Cl
Reaction energy: -37 kcal/mol

Reactant: C#N.FC(F)(F)OC1=CC1
Product: C=NC1C=C1OC(F)(F)F
Reaction energy: -6 kcal/mol

Reactant: C#N.FC(F)(F)OC1=CC1
Product: C=NC1(OC(F)(F)F)C=C1
Reaction energy: -13 kcal/mol

Reactant: C#N.COC(=O)C1=CC1
Product: COC(=O)C1(C=N)C=C1
Reaction energy: -14 kcal/mol

Reactant: C#N.COC(=O)C1=CC1
Product: CO/C(O)=C1\CC1C#N
Reaction energy: -21 kcal/mol

Reactant: C#N.COC(=O)C1=CC1
Product: C=NC1C=C1C(=O)OC
Reaction energy: -5 kcal/mol

Reactant: C#N.COC(=O)C1=CC1
Product: C=NC1(C(=O)OC)C=C1
Reaction energy: -5 kcal/mol

Reactant: C#N.COC(=O)C1=CC1
Product: COC(=O)[C@@H]1C[C@H]1C#N
Reaction energy: -60 kcal/mol

Reactant: BrC1=CC1.C#N
Product: C=NC1C=C1Br
Reaction energy: -6 kcal/mol

Reactant: BrC1=CC1.C#N
Product: C=NC1(Br)C=C1
Reaction energy: -11 kcal/mol

Reactant: C#N.CN(C)C1=CC1
Product: CN(C)C1=CC1C=N
Reaction energy: -14 kcal/mol

Reactant: C#N.CN(C)C1=CC1
Product: CN(C)C1(C=N)C=C1
Reaction energy: -8 kcal/mol

Reactant: C#N.CN(C)C1=CC1
Product: C=NC1C=C1N(C)C
Reaction energy: -7 kcal/mol

Reactant: C#N.CN(C)C1=CC1
Product: C=NC1(N(C)C)C=C1
Reaction energy: 0 kcal/mol

Reactant: C#N.CP(C)C1=CC1
Product: CP(C)C1(C=N)C=C1
Reaction energy: -6 kcal/mol

Reactant: C#N.CP(C)C1=CC1
Product: C=NC1C=C1P(C)C
Reaction energy: -7 kcal/mol

Reactant: C#N.CP(C)C1=CC1
Product: C=NC1(P(C)C)C=C1
Reaction energy: 1 kcal/mol

Reactant: C#N.CC(=O)C1=CC1
Product: CC1=C2CC2N=CO1
Reaction energy: -14 kcal/mol

Reactant: C#N.CC(=O)C1=CC1
Product: C=NC1C=C1C(C)=O
Reaction energy: -5 kcal/mol

Reactant: C#N.CC(=O)C1=CC1
Product: C=NC1(C(C)=O)C=C1
Reaction energy: -6 kcal/mol

Reactant: C#N.CC(=O)C1=CC1
Product: CC(=O)C1=C(C=N)C1
Reaction energy: -12 kcal/mol

Reactant: C#N.CC(=O)C1=CC1
Product: CC(=O)C1=CC1C=N
Reaction energy: -12 kcal/mol